Computed barriers and reaction energies (gas phase, electronic energies; products apart; from a machine-learned potential)

C[C@H]1C[C@@]1(C)NC([OH:1])=[C:2]=S → C[C@H]1C[C@@]1(C)NC(=[O:1])[CH:2]=S ([1,3] hydrogen shift): broken O1-H3; formed C2-H3; barrier 24 ± 1 kcal/mol, reaction energy -36 ± 1 kcal/mol

C[C@H]1C[C@@]1(C)[NH:1]C(=C=S)[OH:2] → C[C@H]1C[C@@]1(C)[NH2+:1]C(=C=S)[O-:2] ([1,3] hydrogen shift): broken O2-H3; formed N1-H3; barrier 38 ± 1 kcal/mol, reaction energy 21 ± 2 kcal/mol

C[C@H]1C[C@@]1(C)[NH:1]C(O)=[C:2]=S → C[C@H]1C[C@@]1(C)/[N:1]=C(\O)[CH:2]=S ([1,3] hydrogen shift): broken N1-H3; formed C2-H3; barrier 41 ± 2 kcal/mol, reaction energy -21 ± 1 kcal/mol

C[C@H]1C[C@@:1]1([CH3:2])[NH:3]C(O)=[C:4]=S → CC1C[C:1]1=[CH2:2].OC(=[NH:3])[CH:4]=S (fragmentation): broken C1-N3, C2-H5; formed C4-H5; barrier 56 ± 1 kcal/mol, reaction energy 9 ± 1 kcal/mol

C[C@H]1C[C@@:1]1(C)[NH:2]C(O)=[C:3]=S → C[C@H]1C[C@@:1]1(C)[C:3](=S)C(O)=[NH:2] ([1,3] shift of a group): broken C1-N2; formed C1-C3; barrier 70 ± 2 kcal/mol, reaction energy -29 ± 1 kcal/mol